Loss of ketene, calculated (gas phase, no zero-point energy; products apart; closed-shell steps only)

reaction energy in kJ/mol
CC(=O)NC(O)=C=N | C=C=O.N=CC(=N)O | 31 ± 2
CC(=O)C(C)C(=N)S | C/C=C(\N)S.C=C=O | 143 ± 2
C#COC(C)OC=C | C=C=O.C=COC=C | -45 ± 1
C=C(O)C1(C)CC1=O | C=C=O.CC1=C(O)C1 | 159 ± 1
CC[C@H](CCO)[C@H](C)C(C)=O | C=C=O.CCC(CC)CCO | 118 ± 2
C=C(O)CC(CC)CO | C=C=O.CCC(C)CO | 75 ± 2
C=COC/C(=C\C)OCN | C=C(CC)OCN.C=C=O | 4 ± 3